Calculated relative energies of isomers, kJ/mol (gas phase, no zero-point energy; best shapes found; machine-learned potential)

O=C1/C(=C\O)OC(C=S)N1Br < O=CC(=O)C(=O)S/C=C/NBr < O=CC1=C(O)N(Br)C(C=S)O1 < O=C=C(C=O)OC(C=S)NBr
0, 34 ± 3, 54 ± 3, 115 ± 3

---

CC1(C)[C@@H]2CC[C@H]1CC2 < C=C(C)C1CCCCC1 < CC1CC12CCCCC2 < CC1(C)[C@H]2CCC[C@@H]1C2
0, 28 ± 2, 52 ± 2, 68 ± 2

---

CC1=NCC(=O)C1=O < C=C1NC=C(O)C1=O < C=C1NCC(=O)C1=O < C=NC(=C)C(=O)C=O < C=C=NCC(=O)C=O < [CH-]=C1[NH2+]CC(=O)C1=O
0, 5 ± 3, 30 ± 2, 111 ± 2, 133 ± 2, 303 ± 3

---

C[C@@]1(O)NCC[C@@H]1N < CN1CC[C@H](N)[C@H]1O < C[C@H]1[C@@H](N)CCN1O < CC[C@H](N)[C@H](C)N=O
0, 41 ± 2, 158 ± 2, 223 ± 2

---

CCSN(O)C(=S)CC < CCS/[N+]([O-])=C(/C)SC < C=C(SC)N(O)SCC
0, 52 ± 3, 77 ± 3

---

C=C=C(/C=N/C)CCl < C#C/C(=C\NC)CCl < C=NC1C(C)=C1CCl
0, 8 ± 2, 72 ± 2

---

CNCO/N=C(/Br)NO < CNCN([O-])/C(Br)=[NH+]\O < CNCON1C(Br)N1O
0, 28 ± 3, 132 ± 3

---

C/C=C1/[C@H](C)[C@@H](C)[C@@H]2C[C@H]12 < C=C[C@@]12[C@@H]([C@H](C)[C@H]1C)[C@@H]2C < C[C@H]1[C@@H]2CC=C([C@@H]1C)[C@H]2C
0, 86 ± 2, 147 ± 2

---

CC[C@@H]1CC[C@H](N)CC1 < CCC(CC)CCC=N < CC[C@H]1C[CH-][C@@H]([NH3+])CC1
0, 73 ± 3, 358 ± 3

---

CC(C=S)[SiH2]O < C[C@H]1[SiH2]S[C@H]1O < CC([SiH3])C(=O)S < CC([SiH3])C(O)=S < C/C([SiH3])=C(\O)S
0, 64 ± 2, 93 ± 2, 100 ± 2, 160 ± 2